Computed reactant, transition state and product (electronic energies, gas phase; from a machine-learned potential, ±0.8 kcal/mol)

CC1=C(N)OCC(C)(C)C1=O → C=C(C)C.CC(=C=O)C(N)=O (retro-[4+2] cycloaddition)

Reactant (Å):
C 1.12 -1.42 -2.12
C 0.44 -0.84 -0.91
C -0.68 -1.42 -0.40
N -1.33 -2.47 -0.97
O -1.32 -1.00 0.70
C -0.55 -0.13 1.54
C 0.07 1.02 0.77
C 0.95 1.83 1.70
C -1.01 1.90 0.14
C 0.90 0.42 -0.37
O 1.86 1.04 -0.82
H 0.49 -1.37 -3.01
H 1.40 -2.47 -1.96
H 2.03 -0.85 -2.32
H -1.88 -3.04 -0.36
H -0.83 -2.96 -1.70
H 0.23 -0.73 2.01
H -1.25 0.23 2.30
H 0.35 2.28 2.49
H 1.45 2.61 1.15
H 1.71 1.20 2.16
H -1.69 1.32 -0.48
H -1.60 2.39 0.93
H -0.55 2.67 -0.47

Transition state (Å), 56 kcal/mol above it:
C 0.88 -1.24 -2.32
C 0.42 -0.93 -0.91
C -0.45 -1.83 -0.22
N -0.99 -2.84 -0.97
O -0.74 -1.78 0.99
C -0.84 0.20 1.73
C -0.12 1.18 1.07
C 1.02 1.81 1.84
C -0.88 2.13 0.17
C 0.92 0.24 -0.39
O 1.78 1.02 -0.66
H 0.05 -1.25 -3.03
H 1.38 -2.21 -2.37
H 1.59 -0.49 -2.65
H -1.42 -3.59 -0.45
H -0.63 -3.05 -1.88
H -0.47 -0.24 2.64
H -1.89 0.03 1.50
H 0.63 2.58 2.50
H 1.73 2.27 1.16
H 1.55 1.07 2.45
H -1.67 1.61 -0.38
H -1.33 2.93 0.76
H -0.21 2.60 -0.55

Product (Å), at +24 kcal/mol:
C 0.89 -1.64 -2.25
C 1.03 -1.63 -0.75
C 0.31 -2.52 0.17
N -0.54 -3.41 -0.43
O 0.42 -2.45 1.38
C -1.09 0.63 0.99
C -0.67 1.90 0.92
C 0.47 2.41 1.75
C -1.30 2.90 -0.00
C 1.80 -0.75 -0.15
O 2.49 0.04 0.36
H -0.15 -1.45 -2.54
H 1.21 -2.59 -2.68
H 1.50 -0.86 -2.70
H -0.94 -4.11 0.16
H -0.48 -3.60 -1.41
H -0.62 -0.09 1.65
H -1.91 0.28 0.38
H 0.15 3.24 2.38
H 1.27 2.78 1.11
H 0.88 1.63 2.39
H -2.14 2.46 -0.55
H -1.68 3.75 0.56
H -0.58 3.28 -0.72

Changing bonds at start, saddle and product (Å; atoms numbered as listed): O5–C6 1.43, 2.12, 3.46; C7–C10 1.53, 2.03, 3.77